Computed reactions, easiest found (electronic energies, gas phase; relative to separate molecules; ±3 kJ/mol)

Reactions of C#C[C@H]1C[C@H](NC)N[C@@H](O)N1
  C#C[C@H](N)C[C@H](NC)NC=O   barrier 164 kJ/mol, ΔE = -38 kJ/mol
  C=C1[C@H]2C[C@]1(NC)N[C@@H](O)N2   barrier 240 kJ/mol, ΔE = -9 kJ/mol
  C#C[C@H](N)C[C@@H](/N=C/O)NC   barrier 250 kJ/mol, ΔE = 13 kJ/mol
  C=C1O[C@@H]2N[C@@H](NC)C[C@H]1N2   barrier 267 kJ/mol, ΔE = -109 kJ/mol
  C#C[C@@H](C/C=N/C)N[C@@H](N)O   barrier 270 kJ/mol, ΔE = 36 kJ/mol
  C#C[C@@H](C/C=N\C)N[C@@H](N)O   barrier 279 kJ/mol, ΔE = 45 kJ/mol
Reactions of C=C(C)CCF.CC/C=C(/O)S
  CCC(C(O)=S)C(C)(C)CCF   barrier 92 kJ/mol, ΔE = -153 kJ/mol  (addition)
  CC[C@H](C[C@@H](C)CCF)C(O)=S   barrier 102 kJ/mol, ΔE = -157 kJ/mol  (addition)
  CC[C@H](C[C@H](C)CCF)C(=O)S   barrier 114 kJ/mol, ΔE = -163 kJ/mol  (addition)
Reactions of CC(C)=C1OC[SiH2]OC1=O
  C=C(C)C1=C(O)O[SiH2]CO1   barrier 166 kJ/mol, ΔE = 91 kJ/mol  ([1,5] hydrogen shift)
  CC1(C)C[SiH2]OC(=O)C1=O   barrier 285 kJ/mol, ΔE = -82 kJ/mol  ([1,3] shift of a group)
  CC(C)C(=C=O)OC[SiH]=O   barrier 304 kJ/mol, ΔE = 208 kJ/mol